[R]C1CO1 with cyclopentadiene (addition): calculated barriers for 5 substituents R (gas phase, no zero-point energy; relative to separate molecules; closed-shell steps only; lowest routes found; from a machine-learned potential, ±2 kJ/mol)

R = 2-hydroxyethyl: C1=CCC=C1.OCCC1CO1 → OCC[C@@]1([C@H]2C=CCC2)CO1

| R | barrier relative to R = H (kJ/mol) | reaction energy (kJ/mol) |
|---|---|---|
| fluoro | -7 | -103 |
| acetoxy | -4 | -99 |
| H | 0 | -95 |
| 2-hydroxyethyl | 0 | -96 |
| oxiranyl | 8 | -95 |
(R = H: 224 kJ/mol)